Computed reactions, easiest found (gas phase, electronic energies; products apart; machine-learned potential, ±0.016 eV)

# C#CC(C)C(=C=O)C=O

| product | barrier (eV) | reaction energy (eV) | kind |
|---|---|---|---|
| CC=C=COC=C=C=O | 2.20 | 1.26 | [3,3] sigmatropic shift |
| C=C=CC.O=C=C=C=O | 2.29 | 0.49 |  |
| CC=C=COC#CC=O | 2.63 | 2.04 | [3,3] sigmatropic shift |
| C#CC(C)=C(C=O)C=O | 3.00 | 0.08 | [1,3] hydrogen shift |
| C#CC(C)C=C=O.[C-]#[O+] | 3.42 | 0.38 | loss of carbon monoxide |